Computed reactions, easiest found (gas phase, no zero-point energy; relative to separate molecules; ±4 kJ/mol)

product, reaction energy, barrier (kJ/mol)

Start: CCCC(=O)F.ClC1CC=CN1
CCC[C@](O)(F)[C@@H]1C=N[C@H](Cl)C1	-34	175  (addition)